Computed reactions, easiest found (electronic energies, gas phase; reactants and products apart; closed-shell steps only)

Reactant: C=C(O)N(C)C(C)=O
Product: C=C=O.CNC(C)=O
Barrier: 192 ± 2 kJ/mol
Reaction energy: +60 ± 2 kJ/mol

Reactant: C=C(O)N(C)C(C)=O
Product: C/N=C(/C)O.C=C=O
Barrier: 224 ± 2 kJ/mol
Reaction energy: +121 ± 2 kJ/mol

Reactant: C=C(O)N(C)C(C)=O
Product: C=C([O-])/[N+](C)=C(\C)O
Barrier: 237 ± 2 kJ/mol
Reaction energy: +135 ± 2 kJ/mol

Reactant: C=C(O)N(C)C(C)=O
Product: C=C(O)N(C)C(=C)O
Barrier: 301 ± 2 kJ/mol
Reaction energy: +109 ± 2 kJ/mol

Reactant: C=C(O)N(C)C(C)=O
Product: C#CO.C/N=C(\C)O
Barrier: 328 ± 2 kJ/mol
Reaction energy: +256 ± 2 kJ/mol

Reactant: C=C(O)N(C)C(C)=O
Product: C.C=C=O.CN=C=O
Barrier: 336 ± 2 kJ/mol
Reaction energy: +126 ± 2 kJ/mol

Reactant: C#C/C(C)=N\O.C/C=C(\Br)ON
Product: C#C[C@](C)(N=O)[C@@](Br)(CC)ON
Barrier: 133 ± 4 kJ/mol
Reaction energy: -27 ± 4 kJ/mol

Reactant: C1SC2=NNC12
Product: N=NC1=CCS1
Barrier: 91 ± 2 kJ/mol
Reaction energy: -127 ± 2 kJ/mol

Reactant: C1SC2=NNC12
Product: N#CSCC=N
Barrier: 95 ± 9 kJ/mol
Reaction energy: -277 ± 2 kJ/mol

Reactant: C1SC2=NNC12
Product: C=CNN=C=S
Barrier: 109 ± 2 kJ/mol
Reaction energy: -167 ± 2 kJ/mol

Reactant: C1SC2=NNC12
Product: SCC1C2=NN21
Barrier: 198 ± 2 kJ/mol
Reaction energy: +118 ± 2 kJ/mol

Reactant: CC1OC=NO1.N[C@H]1O[C@@H]1S
Product: C[C@@H](O)O/N=C\S[C@H]1O[C@@H]1N
Barrier: 230 ± 3 kJ/mol
Reaction energy: -47 ± 3 kJ/mol